Substitution at carbon, calculated barrier and reaction energy (electronic energies, gas phase; relative to separate molecules; products apart, ions in contact; closed-shell steps only; from a machine-learned potential)

(barrier, reaction energy; kcal/mol)
CC(=O)OC(F)(F)F.NO | CC(=O)[NH2+]O.[O-]C(F)(F)F | 11 ± 1 | 3 ± 1
C=[N+]=[N-].O=CCCCO | N#N.[CH2-][OH+]CCCC=O | 32 ± 1 | 20 ± 1
C=[N+]=[N-].O=CCS | N#N.[CH2-][SH+]CC=O | 27 ± 1 | -11 ± 1
CN=[N+]=[N-].CSCC=O | CN=[N+]=NC.O=CC[S-] | 69 ± 2 | 62 ± 2
C=[N+](C)[O-].CC(=O)Cl | C=[N+](C)OC(C)=O.[Cl-] | 9 ± 1 | 6 ± 1